Calculated reactions, lowest barriers found (gas phase, electronic energies; products apart; from a machine-learned potential)

**C[C@@]1(Cl)O[C@@H](O)O[C@H]1CON**
* C=C1O[C@@H](O)O[C@H]1CON.Cl, energy change 23.1 ± 0.8 kcal/mol, Ea = 39.2 ± 0.8 kcal/mol
* CC1=C(CON)OC(O)O1.Cl, energy change 21.3 ± 0.8 kcal/mol, Ea = 42.9 ± 0.8 kcal/mol
* C[C@](O)(Cl)[C@H](CON)OC=O, energy change -2.8 ± 0.8 kcal/mol, Ea = 47.2 ± 0.8 kcal/mol
* C[C@@](Cl)(OC=O)[C@@H](O)CON, energy change 5.2 ± 0.8 kcal/mol, Ea = 48.1 ± 0.8 kcal/mol
* C=C(Cl)C(CON)OC(O)O, energy change 18.6 ± 0.8 kcal/mol, Ea = 81.2 ± 0.8 kcal/mol

---

**O=CCC1=NC(S)CC1**
* O=CCC1=[NH+]C([S-])CC1, energy change 21.5 ± 0.6 kcal/mol, Ea = 36.2 ± 0.6 kcal/mol
* O=C/C=C1/CCC(S)N1, energy change -7.9 ± 0.6 kcal/mol, Ea = 57.2 ± 0.6 kcal/mol
* O=CCC1=NC=CC1.S, energy change 19.1 ± 0.6 kcal/mol, Ea = 64.1 ± 2.1 kcal/mol
* O=CC[C@@H]1CC[C@H]2SN12, energy change 18.1 ± 0.6 kcal/mol, Ea = 68.7 ± 2.1 kcal/mol
* O[C@@H]1C[C@]12CCC(S)=N2, energy change 15.1 ± 0.6 kcal/mol, Ea = 70.3 ± 0.7 kcal/mol
* CC/C(CC=O)=N\C=S, energy change 13.8 ± 0.6 kcal/mol, Ea = 76.1 ± 0.6 kcal/mol